Computed reactions, easiest found (electronic energies, gas phase; reactants and products apart; closed-shell steps only; machine-learned potential)

# CC(=S)OCCl.CC1(SS)CO1

| product | barrier (kJ/mol) | reaction energy (kJ/mol) | kind |
|---|---|---|---|
| C[C@](S)(OCCl)SS[C@@]1(C)CO1 | 145 ± 4 | -32 ± 4 | addition |
| CC(=S)SSC1(C)CO1.OCCl | 197 ± 4 | -13 ± 4 |  |

# CC#C[C@](C)(O)[C@H](N)OCC

| product | barrier (kJ/mol) | reaction energy (kJ/mol) | kind |
|---|---|---|---|
| CC#CC(C)(O)C=N.CCO | 236 ± 3 | +74 ± 3 | loss of ethanol |
| C=C(C#CC)C(N)OCC.O | 295 ± 3 | +57 ± 3 | loss of water |
| C#CC.CCOC(N)C(C)=O | 340 ± 3 | +62 ± 3 |  |
| C.CC#CC(=O)C(N)OCC | 387 ± 3 | +54 ± 3 | loss of methane |

# CCC1=NN(C)C(C)O1

| product | barrier (kJ/mol) | reaction energy (kJ/mol) | kind |
|---|---|---|---|
| C/C=[N+](C)\N=C(/[O-])CC | 85 ± 3 | +47 ± 3 | ring opening |
| CCC1[N-][N+](C)=C(C)O1 | 261 ± 3 | +118 ± 3 | hydrogen shift |
| CCC(=O)/N=N\C(C)C | 314 ± 3 | +47 ± 3 |  |
| C=NC(C)OC(=N)CC | 319 ± 3 | -4 ± 3 |  |
| C/C=C1\NN(C)C(C)O1 | 341 ± 3 | +81 ± 3 | [1,3] hydrogen shift |

# BC[C@H](/C=C\Cl)[C@](C)(F)CN

| product | barrier (kJ/mol) | reaction energy (kJ/mol) | kind |
|---|---|---|---|
| BF.C[C@]1(CN)C[C@@H]1/C=C\Cl | 136 ± 3 | -42 ± 3 |  |
| BC[C@@H]1[C@@H](CCl)NC[C@@]1(C)F | 242 ± 3 | -46 ± 3 |  |
| BCC(/C=C\Cl)C(=C)CN.F | 264 ± 3 | +84 ± 3 | loss of hydrogen fluoride |
| BC/C=C\CCl.C=C(F)CN | 289 ± 3 | +110 ± 3 |  |
| BC[C@@H]1[C@@H](CCl)C[C@@]1(F)CN | 426 ± 3 | +1 ± 3 |  |

# CC[C@H]1CCC[Si@H]1C

| product | barrier (kJ/mol) | reaction energy (kJ/mol) | kind |
|---|---|---|---|
| C=CC(CC)[SiH](C)C | 370 ± 9 | +51 ± 2 |  |
| C=[SiH]CCCCCC | 371 ± 2 | +179 ± 2 |  |
| C=[SiH]C(CC)CCC | 384 ± 2 | +186 ± 2 |  |
| C.CCC1CCC=[SiH]1 | 405 ± 2 | +222 ± 2 | loss of methane |

# COC[C@H]1CP[C@]1(F)Br

| product | barrier (kJ/mol) | reaction energy (kJ/mol) | kind |
|---|---|---|---|
| Br.COCC1CP=C1F | 192 ± 3 | +66 ± 3 | loss of hydrogen bromide |
| COC[C@H]1CP(Br)[C@@H]1F | 198 ± 3 | -93 ± 3 |  |
| Br.COCC1=C(F)PC1 | 212 ± 3 | +80 ± 3 | loss of hydrogen bromide |
| COC[C@H]1C[C@]1(F)PBr | 213 ± 3 | -21 ± 3 |  |
| COCC1CP=C1Br.F | 231 ± 3 | +32 ± 3 | loss of hydrogen fluoride |
| C=CCOC.FC(=P)Br | 301 ± 9 | +148 ± 3 | retro-[2+2] cycloaddition |
| COC[C@H]1P(C)[C@]1(F)Br | 413 ± 3 | +16 ± 3 |  |

# C[C@H](C#CP)C[C@@H](S)NO

| product | barrier (kJ/mol) | reaction energy (kJ/mol) | kind |
|---|---|---|---|
| C[C@H](C#CP)C[C@@H]([S-])[NH2+]O | 135 ± 3 | +61 ± 3 | [1,3] hydrogen shift |
| CC(C#CP)CC(=N)S.O | 266 ± 3 | -119 ± 3 | loss of water |

# CN(C/C=C\N)C(N)O

| product | barrier (kJ/mol) | reaction energy (kJ/mol) | kind |
|---|---|---|---|
| CN(C=N)C/C=C\N.O | 170 ± 3 | +16 ± 3 | loss of water |
| CN(C=O)C/C=C\N.N | 189 ± 3 | -27 ± 3 | loss of ammonia |